[1,3] hydrogen shift, calculated barrier and reaction energy (electronic energies, gas phase; closed-shell steps only; ±0.5 kcal/mol)

barrier, reaction energy in kcal/mol
CN1CNC1(F)S | C[NH+]1CNC1(F)[S-] | 27.7 | 10.5
CC(C)/C=N/CN | CC(C)=CNCN | 74.1 | 3.5
O=C1CC(Cl)C(=O)S1 | O=C1SC(O)=CC1Cl | 73.7 | 16.6
O=CC(C(=O)O)C(=O)O | O=C(O)C(=CO)C(=O)O | 56.2 | -9.3
CC/C=C(/C)NN | CCC/C(C)=N/N | 57.6 | -11.8
CC(C)(C)C(C(=O)O)C(=O)O | CC(C)(C)C(C(=O)O)=C(O)O | 66.1 | 12.3
CCC(C(=O)O)C(=O)O | CCC(C(=O)O)=C(O)O | 67.2 | 6.7
CC(=O)CC(C(=O)O)C(=O)O | C=C(O)CC(C(=O)O)C(=O)O | 72.0 | 12.7
CPN1CCC(=O)C1 | CPN1CC=C(O)C1 | 83.0 | 13.3
COCC(=O)[C@H]1CC[C@@H]1C | CO/C=C(\O)[C@H]1CC[C@@H]1C | 78.7 | 6.2